Calculated relative energies of isomers, kcal/mol (electronic energies, gas phase; best shapes found)

N#Cc1cccn2nncc12 < N#Cc1cccnc1C=[N+]=[N-] < N#CC12C=CC=NC1=CN=N2 < [N-]=NC1[N+]#Cc2cccnc21
0, 7 ± 1, 40 ± 1, 66 ± 2

O=C1NCCCc2cccnc21 < C=CCc1cccnc1C(N)=O < N=C1OCCCc2cccnc21 < C=CCc1cccnc1C(=N)O < C=C[C@H]1[C@H]2C=CN=C(C(N)=O)[C@@H]12 < NC(=O)[C@]12N=C[C@@H]3C=C1C[C@H]2C3
0, 7 ± 1, 18 ± 1, 23 ± 1, 39 ± 1, 66 ± 1

COC1(F)CCOCN1 < CO[C@]1(F)NCO[C@H]1C < C=CC(F)(NCO)OC < CO[C@]1(F)[C@@H](C)N1CO
0, 2 ± 1, 15 ± 1, 30 ± 1

CC/N=C(\N)N(/C=C\O)CF < CC/N=C(\N)O/C=C\NCF < CC/N=C(\[NH-])[NH+](/C=C\O)CF
0, 4 ± 1, 35 ± 1

C=C=C1N(N)[C@H]2N[C@@]12F < C=C=C([N-]N)C1(F)C=[NH+]1 < C#C[C-]1N([NH3+])[C@H]2N[C@@]12F
0, 31 ± 2, 55 ± 1

N/N=C/N=C(\Cl)CC=O < N/N=C/N=C1/CC(Cl)O1 < N=NC/N=C1/CC(Cl)O1 < [NH3+]/N=[C-]/N=C1/CC(Cl)O1
0, 8 ± 1, 17 ± 1, 57 ± 1